Computed reactions and their energies (gas phase, electronic energies; products apart, ions in contact; closed-shell steps only)

Start: C=C(COCOC)NBr

| product | reaction energy (kcal/mol) | kind |
|---|---|---|
| COCOCC(=N)CBr | -25.5 ± 0.6 | [1,3] shift of a group |
| C=C(C)NBr.COC=O | -15.1 ± 0.6 |  |
| COCOC/C(C)=N\Br | -12.8 ± 0.6 | [1,3] hydrogen shift |
| C/[O+]=C\OCC(C)=N.[Br-] | 34.8 ± 2.1 | loss of bromide |
| CCC1(NBr)COCO1 | -25.5 ± 0.6 |  |
| C=C=NBr.[CH2-][OH+]COC | 114.9 ± 0.6 |  |

Start: CS(=O)(=O)c1ccco1

| product | reaction energy (kcal/mol) | kind |
|---|---|---|
| C=S(=O)(O)c1ccco1 | 46.9 ± 0.6 | [1,3] hydrogen shift |
| O=S1(=O)CC12C=CCO2 | 36.9 ± 0.6 |  |
| C=C=CC(=O)S(C)(=O)=O | 27.1 ± 0.6 |  |
| CS1(=O)=C=CC(C=O)O1 | 62.2 ± 0.6 | [3,3] sigmatropic shift |
| CS(=O)(=O)c1ccoc1 | -2.4 ± 0.6 |  |

Start: COc1ccc(S(C)=O)o1

| product | reaction energy (kcal/mol) | kind |
|---|---|---|
| [CH2-][S+](O)c1ccc(OC)o1 | 29.2 ± 0.7 | [1,3] hydrogen shift |
| COC1=CCC2(CS2=O)O1 | 8.8 ± 0.7 |  |
| COC=C=CC(=O)S(C)=O | 28.2 ± 0.7 |  |
| COC1(C=O)C=C(SC)O1 | 12.2 ± 0.7 |  |

Start: NC1=CCNOC1=O

| product | reaction energy (kcal/mol) | kind |
|---|---|---|
| N/C(=C/C=[NH2+])C(=O)[O-] | -39.6 ± 0.6 |  |
| N=C1[C@@H]2CNO[C@]12O | 52.1 ± 0.6 |  |
| N=C/C=C(/N)C(=O)O | -34.5 ± 0.6 |  |
| NC1=CCN2OC12O | 18.7 ± 0.6 |  |
| NC(=C=O)/C=C\NO | 37.7 ± 0.6 |  |